Easiest reactions found, calculated (gas phase, electronic energies; products apart; closed-shell steps only; from a machine-learned potential, ±2 kJ/mol)

reaction, barrier, reaction energy (kJ/mol)
O/C(=C/S)Cc1ccccc1>>O=C(CS)Cc1ccccc1  230  -42
O/C(=C/S)Cc1ccccc1>>C=C1C=CC=CC1.O=C=CS  252  211
O/C(=C/S)Cc1ccccc1>>OC1=CS[C@@H]2C=CC=C[C@@H]2C1  321  70
CC#C/C=C(\O)CB(O)O>>CC=C=C/C(O)=C/B(O)O  331  -8
CC#C/C=C(\O)CB(O)O>>CC#CC=C=CB(O)O.O  332  128
C=CC/C=C(\O)CC(C)(C)C>>C=C.C=CC(=O)CC(C)(C)C  244  68
C=CC/C=C(\O)CC(C)(C)C>>C=CCCC(=O)CC(C)(C)C  274  -39
C=CC/C=C(\O)CC(C)(C)C>>C#C.C=CC(O)CC(C)(C)C  333  194
C=CC/C=C(\O)CC(C)(C)C>>C=CCC=C=O.CC(C)(C)C  381  77
O/C(=C\S)CCF>>O=C(CS)CCF  164  -21
O/C(=C\S)CCF>>O=C(C=S)CCF.[H][H]  263  135
O/C(=C\S)CCF>>C=C/C(O)=C/S.F  265  44
O/C(=C\S)CCF>>FCC=C=CS.O  354  147
CC(C)C/C(O)=C/c1cccs1>>CC(C)CC(=O)/C=C1\CC=CS1  125  34
CC(C)C/C(O)=C/c1cccs1>>CC(C)C.O=C=Cc1cccs1  377  93
COc1ccc(/C=C(/C)O)cc1>>C.COc1ccc(C=C=O)cc1  380  73